Lowest calculated barriers found (electronic energies, gas phase; products in contact; machine-learned potential)

product, barrier, reaction energy (kcal/mol)

Reactions of [OH+]=C/C=C/C1CO1
C=[O+]/C=C\C=C/O	33.2 ± 0.3	4.4 ± 0.3  (ring opening)
O=C/C=C/C1C[OH+]1	38.1 ± 0.3	13.1 ± 0.3  ([1,6] hydrogen shift)
O/C=C/C=C1/C[OH+]1	60.4 ± 0.3	24.7 ± 0.3  ([1,2] hydrogen shift)
[OH2+]/C=C\[C@@H]1[C@H]2O[C@@H]12	69.3 ± 0.3	68.3 ± 0.3


Reactions of [OH+]=C/C=C/CF
[OH+]=C[C@@H]1C[C@H]1F	37.2 ± 0.4	5.8 ± 0.4
FCC1C=C[OH+]1	44.2 ± 0.4	30.7 ± 0.4  (ring closure (ring of 4))
O=CC[CH+]CF	49.8 ± 0.4	28.6 ± 0.4  ([1,3] hydrogen shift)
C=C=CC=[OH+].F	68.7 ± 0.5	7.3 ± 0.4  (loss of hydrogen fluoride)


Reactions of [OH+]=C/C=C/C1CC1
CCC=C=CC=[OH+]	47.9 ± 0.3	12.3 ± 0.3
[OH2+]C=C=CC1CC1	79.8 ± 0.3	50.8 ± 0.3  ([1,3] hydrogen shift)


Reactions of C#CC/C=C\C=[OH+]
C#CCC1C=C[OH+]1	41.4 ± 0.3	30.3 ± 0.3  (ring closure (ring of 4))
[OH+]=C[C@@H]1C=C2C[C@@H]21	62.4 ± 2.0	52.5 ± 0.6
O/C=C\[C@@H]1[C@H]2[CH+][C@@H]12	105.2 ± 2.0	4.0 ± 0.4
C#C[C@@H]1C[C@H]1C=[OH+]	107.2 ± 2.0	6.5 ± 0.3


Reactions of O=C(O)/C=C\C=[OH+]
OC1C=CC(=[OH+])O1	1.6 ± 0.3	-13.0 ± 0.3  (ring closure (ring of 5))
[O+]#C/C=C\C(O)O	12.1 ± 0.3	7.3 ± 0.3  ([1,4] shift of a group)
O.O=C1C=CC1=[OH+]	62.7 ± 0.3	16.4 ± 0.3  (loss of water)
O[C@@H]1O[C@H]1C=C=[OH+]	90.1 ± 0.3	72.5 ± 0.3


Reactions of NC/C=C\C=[OH+]
OC1C=CC[NH2+]1	3.3 ± 0.4	-23.4 ± 0.4  (ring closure (ring of 5))
[NH3+]C/C=C\C=O	21.2 ± 0.4	-21.1 ± 0.4  ([1,6] hydrogen shift)


Reactions of C/C=C/C=[OH+]
CC1C=C[OH+]1	43.9 ± 0.2	36.2 ± 0.2  (ring closure (ring of 4))
C[CH+]CC=O	54.4 ± 0.2	32.0 ± 0.2  ([1,3] hydrogen shift)
[OH+]=CC1CC1	61.1 ± 0.2	11.1 ± 0.2


Reactions of CC(C)/C=C/C=[OH+]
C[CH+]CC/C=C\O	33.1 ± 0.3	25.7 ± 0.3
CC(C)C1C=C[OH+]1	38.7 ± 0.3	35.1 ± 0.3  (ring closure (ring of 4))
C[C@@H]1C[C@@H]1/C=C\[OH2+]	39.5 ± 0.3	36.1 ± 0.3